Isomers by computed energy, eV (electronic energies, gas phase; best shapes found; ±0.014 eV)

| isomer | energy |
|---|---|
| CCCC(=O)CCC | 0.00 |
| CC/C=C(/O)CCC | 0.52 |
| C=CCC(O)CCC | 0.67 |
| CCC/C=C\CCO | 0.77 |
| CCCC(O)C1CC1 | 1.00 |

---

| isomer | energy |
|---|---|
| C=N/C(O)=C\C#N | 0.00 |
| C=NC(=O)C#CN | 1.22 |
| C=NC(O)=C=C=N | 1.62 |